Partners for CSC1CN1: lowest calculated barriers found (gas phase, no zero-point energy; reactants and products apart; closed-shell steps only; machine-learned potential)

| partner | products | barrier (kJ/mol) | reaction energy (kJ/mol) |
|---|---|---|---|
| methylenetrimethylphosphorane | CSC1CN1P(C)(C)(C)C | 44 ± 3 | -37 ± 3 |
| nitrone | CS[C-]1C[NH+]1CN(C)O | 129 ± 3 | 84 ± 3 |
| N,N-dimethylvinylamine | CSC1CN1CCN(C)C | 340 ± 3 | -59 ± 3 |
| hydrogen cyanide | CSC1CN=CN1 | 262 ± 9 | -161 ± 2 |
| hydrazine | CS.NNC1CN1 | 281 ± 2 | 1 ± 2 |
| methyl vinyl ether | CO[C@@H](C)N1C[C@H]1SC | 225 ± 3 | -86 ± 3 |